Calculated reactions, lowest barriers found (gas phase, electronic energies; products apart; closed-shell steps only)

# C[C@@H]1C[C@@H]1OCF
1. C=C(C)COCF; Ea = 3.07 ± 0.02 eV; ΔE = -0.36 ± 0.02 eV
2. C=CC(C)OCF; Ea = 3.19 ± 0.02 eV; ΔE = -0.37 ± 0.02 eV


# C=NB(C=O)CSC
1. C=NB(CC=O)SC; Ea = 2.30 ± 0.03 eV; ΔE = -1.06 ± 0.02 eV
2. C=NB1OC1CSC; Ea = 2.83 ± 0.02 eV; ΔE = -0.12 ± 0.02 eV
3. C.C#[N+][B-]1(C=O)CS1; Ea = 3.16 ± 0.03 eV; ΔE = +0.68 ± 0.02 eV
4. O=CB1CSCCN1; Ea = 3.74 ± 0.02 eV; ΔE = -1.31 ± 0.02 eV


# C=C(C=S)/C=C/C
1. C/C=C/C1=CSC1; Ea = 1.28 ± 0.02 eV; ΔE = -0.03 ± 0.02 eV
2. CC1C=C(C=S)C1; Ea = 1.76 ± 0.02 eV; ΔE = +0.25 ± 0.02 eV
3. C=C/C=C(\C)C=S; Ea = 3.05 ± 0.02 eV; ΔE = -0.11 ± 0.02 eV


# O=C1CSS/C1=C/Cl
1. O=C(C=S)/C(S)=C\Cl; Ea = 2.73 ± 0.09 eV; ΔE = +0.99 ± 0.02 eV
2. OC1=CSS/C1=C/Cl; Ea = 3.06 ± 0.02 eV; ΔE = +0.24 ± 0.02 eV
3. O=C(C=S)C(=S)CCl; Ea = 3.33 ± 0.02 eV; ΔE = +0.94 ± 0.02 eV
4. O=C1CSSC=C1Cl; Ea = 3.66 ± 0.02 eV; ΔE = -0.23 ± 0.02 eV


# CCC1(C)CN1OC
1. [CH2-]/[N+](OC)=C(\C)CC; Ea = 1.98 ± 0.03 eV; ΔE = +1.13 ± 0.02 eV
2. C=C(CC)CNOC; Ea = 2.46 ± 0.03 eV; ΔE = -0.24 ± 0.02 eV
3. CCC1(OC)CN1C; Ea = 4.28 ± 0.03 eV; ΔE = -1.01 ± 0.02 eV


# CC(C)=C=C=C(Cl)CN
1. CC(C)=C=C=C=CN.Cl; Ea = 2.80 ± 0.03 eV; ΔE = +0.98 ± 0.03 eV
2. CC(C)C#CC1(Cl)CN1; Ea = 2.99 ± 0.03 eV; ΔE = +0.39 ± 0.03 eV


# CCC/C=N/CC(C)=N
1. CCC[C@@H]1N=C[C@H](C)N1; Ea = 2.17 ± 0.03 eV; ΔE = -0.35 ± 0.03 eV
2. C.CCC/C=N/CC#N; Ea = 4.41 ± 0.03 eV; ΔE = +0.35 ± 0.03 eV


# N[C@@H]1C[C@@H](CO)O1
1. C=CN.O=CCO; Ea = 1.60 ± 0.02 eV; ΔE = +0.51 ± 0.02 eV
2. N[C@@H]1C[C@H](O)CO1; Ea = 1.93 ± 0.02 eV; ΔE = -0.67 ± 0.02 eV
3. N=CCC(O)CO; Ea = 2.45 ± 0.02 eV; ΔE = -0.33 ± 0.02 eV
4. C=CCO.NC=O; Ea = 2.46 ± 0.02 eV; ΔE = -0.06 ± 0.02 eV
5. NC(O)C/C=C/O; Ea = 3.03 ± 0.02 eV; ΔE = -0.34 ± 0.02 eV
6. N[C@@H]1CC[C@H](O)O1; Ea = 3.48 ± 0.02 eV; ΔE = -1.03 ± 0.02 eV
7. N[C@@H]1CC[C@@H](O)O1; Ea = 4.02 ± 0.02 eV; ΔE = -1.00 ± 0.02 eV